Computed barriers for different R in [R]c1ccccn1 with vinyl alcohol (addition) (gas phase, no zero-point energy; relative to separate molecules; lowest routes found; ±0.8 kcal/mol)

R = methoxycarbonyl: C=CO.COC(=O)c1ccccn1 → COC(=O)C1=CCC(CC=O)C=N1

barrier, reaction energy (kcal/mol)
- acetyl  44.7  1.1
- methoxycarbonyl  45.0  0.4
- chloromethyl  45.5  -0.2
- carbamoyl  45.7  0.7
- H  46.0  1.2
- bromo  46.9  2.2
- chloro  47.1  2.3
- mercapto  47.8  2.8